Calculated relative energies of isomers, kcal/mol (gas phase, electronic energies; best shapes found)

N#CC[C@H](Cl)/N=C1/N[C@@H]1N  0.0
C=C=NC(N)C(=N)/N=C/Cl  5.8 ± 0.7
C=C=N[C@]1(/N=C/Cl)N[C@@H]1N  22.1 ± 0.7

---

CC1=CC(CC#[NH+])CC1  0.0
C[C+]1CCC(CC#N)C1  2.0 ± 0.6
C[C@]12CC[C@H](CC#[N+]1)C2  5.1 ± 0.6
CC1CC[C+](CC#N)C1  15.4 ± 0.6
N#CCC1CC[CH+]CC1  17.8 ± 0.6
CC1(CC#N)C[CH+]CC1  18.4 ± 0.7
C[C@H]1CC[CH+][C@@H](C#N)C1  24.5 ± 0.6
C[C@H]1C[CH+][C@H](CC#N)C1  25.4 ± 0.6

---

CC(=O)NCN/C=C/C(=O)O  0.0
CC(=O)NC/N=C/CC(=O)O  3.6 ± 0.8
C=NC(CC(=O)O)OC(C)=N  20.2 ± 0.8
C=C(O)NC/N=C/CC(=O)O  31.4 ± 0.8

---

CC(N)(N)/C=N/O  0.0
CC(N)(N)/C=N\O  1.2 ± 0.5
CC(=N)C(N)NO  6.1 ± 0.5
C[C@]1(N)N[C@@H]1NO  23.7 ± 0.5

---

C=C/C=C(\C)C(C)=N  0.0
C=C/C=C(/C)C(C)=N  2.8 ± 0.6
CC(=N)C1(C)C=CC1  14.6 ± 0.6
CC1=N[C@H]2CC[C@@]12C  17.5 ± 0.6
C[C@H]1N[C@@H]2C=C[C@]12C  30.9 ± 0.6
C[C@@]1(N)[C@@H]2C=C[C@@]21C  37.8 ± 0.6

---

CC[C@H]1CP(N)[C@@]1(O)C=N  0.0
CCC(CPN)C(=O)C=N  1.1 ± 0.7
CCC(CPN)C(O)=C=N  26.1 ± 0.7

---

OC1=C[SiH2]C=C1  0.0
C=C[SiH2]C=C=O  6.3 ± 0.4
OC1=CC=[SiH]C1  22.5 ± 0.5
OC1=CC[SiH]=C1  22.8 ± 0.4
O=C1C[C@H]2[SiH2][C@@H]12  27.1 ± 0.4

---

C1=NCN=C1  0.0
C=NCC#N  7.5 ± 0.4
C=[NH+][CH-]C#N  28.7 ± 0.4
C=NC=C=N  32.0 ± 0.4
[C]1CN=CN1  32.7 ± 0.4
[CH]NCC#N  45.8 ± 0.4

---

C/C=N/N=C(/N)C(C)=N  0.0
C/C=N/NC(=N)C(C)=N  4.6 ± 0.6
C=CN/N=C(/N)C(C)=N  12.6 ± 0.6

---

CNC#CN(N)CCOC  0.0
C/N=C\[C]N(N)CCOC  0.5 ± 0.7
CN/C=[C-]/[N+](=N)CCOC  6.0 ± 0.7